Computed reactions, easiest found (electronic energies, gas phase; products apart; machine-learned potential, ±3 kJ/mol)

C=CNC(=O)NC(C)C
- C/C=[NH+]\C([O-])=N\C(C)C: barrier 181 kJ/mol, ΔE = 132 kJ/mol
- C=CN/C(O)=N\C(C)C: barrier 194 kJ/mol, ΔE = 69 kJ/mol
- C=C/N=C(\[O-])[NH2+]C(C)C: barrier 198 kJ/mol, ΔE = 119 kJ/mol
- C=CN.CC(C)N=C=O: barrier 221 kJ/mol, ΔE = 97 kJ/mol
- CC(C)N=C=O.CC=N: barrier 271 kJ/mol, ΔE = 85 kJ/mol
- C=CC.C=CNC(=N)O: barrier 277 kJ/mol, ΔE = 152 kJ/mol
- C/C=N/C(=O)NC(C)C: barrier 283 kJ/mol, ΔE = -7 kJ/mol
- C=CC.C=CNC(N)=O: barrier 351 kJ/mol, ΔE = 89 kJ/mol
- C.C=CNC(=O)/N=C/C: barrier 390 kJ/mol, ΔE = 79 kJ/mol